Calculated relative energies of isomers, eV (gas phase, no zero-point energy; best shapes found; machine-learned potential)

C=C[Si]1(NC)CN=C1C < C=C[Si]1(NC)CNC1=C < C#C[Si](C=C)(CN)NC < C=C/[Si](=N\C)C(=C)NC
0.00, 0.26 ± 0.03, 0.46 ± 0.03, 1.12 ± 0.03

---

C/C(F)=C(/O)C=N < CC1(F)NC=C1O < C[C@]1(F)N[C@@H]2O[C@@H]21 < [CH]NC(C)(F)C=O
0.00, 0.82 ± 0.02, 1.13 ± 0.02, 1.69 ± 0.02

---

CC(=O)C(C)NCO < C/C(=N\CO)C(C)O < C=CC(C)(O)NCO < C[C@H]1O[C@@]1(C)NCO
0.00, 0.29 ± 0.02, 0.45 ± 0.02, 0.93 ± 0.02

---

C/C=N\C1=NC=CC1Cl < CCNC1=C(Cl)C=C=N1 < CC/N=C1\N=C=CC1Cl
0.00, 2.26 ± 0.09, 2.82 ± 0.09

---

CC(O)C1=CC(C)(C)CC1 < CCC1=CC(C)(C)C1(C)O < CCC(=C=C(C)C)C(C)O
0.00, 0.89 ± 0.02, 1.16 ± 0.02

---

CCC(=O)[C@@H](C)[Si@@H](C)O < CCC(=O)CC[SiH](C)O < CC/C(=C/[SiH](C)O)CO < CC[C@]1(O)C[C@H]1[Si@@H](C)O
0.00, 0.15 ± 0.03, 0.83 ± 0.03, 0.90 ± 0.03